Loss of methylamine, calculated barrier and reaction energy (gas phase, electronic energies; products apart; closed-shell steps only; machine-learned potential, ±0.6 kcal/mol)

barrier, reaction energy in kcal/mol
- CNO/C(Br)=C\O → CN.O=CC(=O)Br: 13.9, -35.6
- CNC1(O)CC1=C=O → CN.O=C=C1CC1=O: 38.0, 18.4
- CCCCC(O)NC → CCCCC=O.CN: 39.5, 13.2
- C#COCC(C)(C)NC → C#COCC(=C)C.CN: 67.9, 20.5
- CNC(C)(F)F → C=C(F)F.CN: 76.6, 37.1